Lowest calculated barriers found (gas phase, no zero-point energy; products apart; machine-learned potential)

reactant: CC(O)N1CCCN1C
product: CC=O.CN1CCCN1
reaction energy: +17.1 ± 0.6 kcal/mol
barrier: 44.0 ± 0.6 kcal/mol

reactant: CC(O)N1CCCN1C
product: C=NCCCNC(C)O
reaction energy: -7.5 ± 0.6 kcal/mol
barrier: 65.2 ± 0.6 kcal/mol

reactant: CC(O)N1CCCN1C
product: C=CO.CN1CCCN1
reaction energy: +26.3 ± 0.6 kcal/mol
barrier: 73.2 ± 0.6 kcal/mol

reactant: CC(O)N1CCCN1C
product: C.CN1CCCN1C=O
reaction energy: -0.7 ± 0.6 kcal/mol
barrier: 78.5 ± 0.6 kcal/mol

---

reactant: COC(C)C1=CCCN1
product: C/C=C1/CCCN1.C=O
reaction energy: +11.7 ± 0.6 kcal/mol
barrier: 49.8 ± 0.6 kcal/mol

reactant: COC(C)C1=CCCN1
product: C=C[C-]([NH+]=C)C(C)OC
reaction energy: +41.0 ± 0.6 kcal/mol
barrier: 73.8 ± 2.1 kcal/mol

reactant: COC(C)C1=CCCN1
product: C/C=C1\C=CCN1.CO
reaction energy: +15.2 ± 0.7 kcal/mol
barrier: 90.0 ± 0.6 kcal/mol

---

reactant: C=N[C@@H](C)[C@H](S)Br
product: CC(C=S)NCBr
reaction energy: -0.5 ± 0.5 kcal/mol
barrier: 20.2 ± 0.6 kcal/mol

reactant: C=N[C@@H](C)[C@H](S)Br
product: C=NC(C)[CH-][SH+]Br
reaction energy: +28.1 ± 0.5 kcal/mol
barrier: 41.1 ± 0.5 kcal/mol

reactant: C=N[C@@H](C)[C@H](S)Br
product: C/C=N/C.S=CBr
reaction energy: +19.9 ± 0.5 kcal/mol
barrier: 43.7 ± 0.5 kcal/mol

reactant: C=N[C@@H](C)[C@H](S)Br
product: Br.C=N/C(C)=C/S
reaction energy: +14.0 ± 0.5 kcal/mol
barrier: 44.7 ± 0.5 kcal/mol

reactant: C=N[C@@H](C)[C@H](S)Br
product: C=NC(C)(Br)CS
reaction energy: -5.8 ± 0.5 kcal/mol
barrier: 54.7 ± 0.5 kcal/mol

---

reactant: CN(C#CN)CCN
product: CN1[C]C(N)NCC1
reaction energy: -5.8 ± 0.6 kcal/mol
barrier: 49.6 ± 0.6 kcal/mol

reactant: CN(C#CN)CCN
product: C=CN.CN=C=CN
reaction energy: +4.5 ± 0.6 kcal/mol
barrier: 49.9 ± 0.6 kcal/mol

reactant: CN(C#CN)CCN
product: CN1CCNC1[C]N
reaction energy: -1.3 ± 0.6 kcal/mol
barrier: 55.8 ± 0.6 kcal/mol

reactant: CN(C#CN)CCN
product: CN([C]C=N)CCN
reaction energy: +6.4 ± 0.6 kcal/mol
barrier: 69.8 ± 0.6 kcal/mol

reactant: CN(C#CN)CCN
product: C=CN.CNC#CN
reaction energy: +15.8 ± 0.6 kcal/mol
barrier: 77.8 ± 0.6 kcal/mol